Reactions found by calculation (gas phase, no zero-point energy; reactants and products apart; ±3 kJ/mol)

C[N:1](C)C1CS1.C[O:2][OH:3]>>C[N+:1](C)(C1CS1)[O-:3].C[OH:2]
broken O2–O3, O3–H4; formed N1–O3, O2–H4
activation energy 143 kJ/mol, ΔE = -38 kJ/mol